Calculated reactions, lowest barriers found (gas phase, electronic energies; relative to separate molecules; ±4 kJ/mol)

Reactions of CC(P)C1=COO1.NC(O)C=O
1. C/C(P)=C1/OO[C@@H]1[C@@H](O)[C@@H](N)O; reaction energy -103 kJ/mol, activation energy 132 kJ/mol  (addition)